Easiest reactions found, calculated (gas phase, no zero-point energy; relative to separate molecules; machine-learned potential, ±0.9 kcal/mol)

# CC(Br)c1ccco1.c1ccoc1
1. C[C@H](Br)[C@]12C=C[C@H](O1)[C@H]1OC=C[C@H]12; Ea = 29 kcal/mol; ΔE = 1 kcal/mol
2. C/C(Br)=C1/OC=C[C@H]1[C@H]1C=COC1; Ea = 49 kcal/mol; ΔE = 11 kcal/mol
3. C/C(Br)=C1/OC=C[C@H]1[C@@H]1CC=CO1; Ea = 52 kcal/mol; ΔE = 9 kcal/mol
4. C[C@H](Br)c1occc1[C@H]1C=CCO1; Ea = 54 kcal/mol; ΔE = -4 kcal/mol
5. C[C@H](Br)C1=CC[C@@H](c2ccoc2)O1; Ea = 97 kcal/mol; ΔE = -9 kcal/mol
6. C[C@H](Br)C1=C=C[C@@H]([C@H]2CC=CO2)O1; Ea = 104 kcal/mol; ΔE = 59 kcal/mol